Calculated reactions, lowest barriers found (electronic energies, gas phase; reactants and products apart; from a machine-learned potential)

C1CC1N1CS1.C[Si@@]1(O)C[C@@H]1S
* C[Si](O)(CC=[SH+])N(C[S-])C1CC1, ΔE = -90 ± 9 kJ/mol   activation energy 44 ± 4 kJ/mol
* C[Si](O)(C[CH-]S)[N+]1(C2CC2)CS1, ΔE = 66 ± 4 kJ/mol   activation energy 71 ± 4 kJ/mol

---

CN1CC[C@@H](CCl)[C@H]1O
* CNCCC(C=O)CCl, ΔE = 39 ± 3 kJ/mol   activation energy 141 ± 3 kJ/mol
* C=C1CCN(C)C1O.Cl, ΔE = 74 ± 3 kJ/mol   activation energy 259 ± 3 kJ/mol  (loss of hydrogen chloride)
* CN(C=O)CCCCCl, ΔE = -32 ± 3 kJ/mol   activation energy 333 ± 3 kJ/mol